Calculated reaction path (electronic energies, gas phase; ±0.03 eV)

C#CC(F)(CO)OC → C=C=C(F)CO.C=O (loss of formaldehyde)

15
reactant, positions in Å
C -1.55 -1.07 1.60
C -0.87 -0.72 0.67
C 0.01 -0.32 -0.44
F -0.67 -0.58 -1.63
C 1.31 -1.11 -0.49
O 2.10 -0.88 0.64
O 0.37 1.01 -0.40
C -0.71 1.93 -0.31
H -2.14 -1.38 2.42
H 1.81 -0.82 -1.42
H 1.08 -2.17 -0.53
H 2.24 0.07 0.70
H -0.26 2.92 -0.26
H -1.30 1.75 0.60
H -1.36 1.86 -1.18

15
transition state, 2.29 eV above the reactant
C -1.54 -0.25 1.24
C -0.88 -1.00 0.46
C -0.04 -0.80 -0.63
F -0.59 -1.04 -1.83
C 1.42 -1.14 -0.62
O 2.07 -0.68 0.53
O 0.16 1.00 -0.67
C -0.63 1.78 -0.02
H -2.21 -0.30 2.07
H 1.84 -0.71 -1.54
H 1.54 -2.22 -0.66
H 1.92 0.27 0.55
H -0.18 2.44 0.73
H -1.30 0.95 0.88
H -1.51 2.17 -0.55

15
product, 0.60 eV relative to the reactant
C -1.75 -0.26 1.50
C -1.11 -0.79 0.49
C -0.45 -1.35 -0.49
F -1.11 -2.05 -1.44
C 1.03 -1.36 -0.71
O 1.73 -0.61 0.24
O 1.31 2.02 -0.80
C 0.35 2.52 -0.26
H -1.92 -0.82 2.41
H 1.22 -1.02 -1.73
H 1.38 -2.39 -0.65
H 1.72 0.31 -0.05
H -0.18 2.00 0.55
H -2.15 0.75 1.46
H -0.01 3.51 -0.56

Changing bonds at start, saddle and product (Å; atoms numbered as listed): C3-O7 1.38, 1.81, 3.82; C8-H14 1.09, 1.40, 3.51; C1-H14 3.01, 1.27, 1.08


CCSC1(C(C)=O)CN=C1F → C=N/C(F)=C(/SCC)C(C)=O (ring opening)

21
reactant, positions in Å
C 2.30 -1.12 0.12
C 1.67 -1.13 -1.26
S -0.11 -1.47 -1.29
C -0.78 -0.19 -0.24
C -0.27 1.23 -0.50
C -0.43 2.22 0.63
O 0.20 1.53 -1.57
C -2.35 -0.24 -0.20
N -2.32 -0.56 1.27
C -1.05 -0.54 1.20
F -0.21 -0.76 2.18
H 1.93 -0.29 0.72
H 2.08 -2.04 0.66
H 3.38 -1.01 0.04
H 1.85 -0.20 -1.79
H 2.08 -1.95 -1.86
H -0.18 3.21 0.27
H 0.25 1.95 1.44
H -1.44 2.19 1.03
H -2.77 -1.06 -0.79
H -2.86 0.69 -0.42

21
transition state, 1.15 eV above the reactant
C 2.60 -0.81 -0.01
C 1.80 -1.18 -1.24
S 0.14 -1.80 -0.85
C -0.65 -0.48 -0.05
C -0.28 0.94 -0.34
C -0.39 1.97 0.76
O 0.21 1.23 -1.41
C -2.67 0.26 -0.22
N -2.62 -0.16 1.10
C -1.50 -0.80 1.08
F -1.14 -1.65 2.02
H 2.14 0.02 0.52
H 2.68 -1.65 0.68
H 3.61 -0.50 -0.30
H 1.72 -0.36 -1.94
H 2.25 -2.03 -1.76
H -0.57 2.94 0.31
H 0.58 2.01 1.25
H -1.14 1.75 1.51
H -2.81 -0.48 -1.00
H -3.01 1.26 -0.43

21
product, 0.07 eV relative to the reactant
C 2.58 -0.86 0.50
C 2.05 -1.34 -0.84
S 0.38 -2.03 -0.74
C -0.54 -0.64 -0.21
C -0.23 0.70 -0.80
C -0.17 1.91 0.11
O 0.10 0.80 -1.96
C -3.10 0.79 0.23
N -2.49 0.10 1.11
C -1.56 -0.83 0.66
F -1.76 -2.02 1.21
H 1.94 -0.08 0.92
H 2.61 -1.68 1.22
H 3.59 -0.46 0.39
H 2.06 -0.56 -1.59
H 2.64 -2.17 -1.22
H -0.67 2.75 -0.37
H 0.88 2.17 0.21
H -0.59 1.74 1.10
H -2.97 0.63 -0.84
H -3.79 1.56 0.57

Changing bonds at start, saddle and product (Å; atoms numbered as listed): C4-C8 1.57, 2.15, 2.96


C1N=C1N1NS1 → [S-]/[NH+]=N\C1=NC1 (ring opening)

9
reactant, positions in Å
C 0.89 1.21 -0.17
N 1.73 0.15 0.63
C 0.56 -0.12 0.28
N -0.33 -1.20 0.39
N -1.67 -0.70 0.05
S -0.90 -1.63 -1.23
H 0.56 2.07 0.39
H 1.21 1.38 -1.19
H -2.28 -1.37 0.52

9
transition state, 0.98 eV above the reactant
C 0.92 1.14 -0.24
N 1.72 0.17 0.69
C 0.52 -0.09 0.39
N -0.40 -1.04 0.74
N -1.58 -0.83 0.13
S -1.00 -1.31 -1.47
H 0.62 2.08 0.20
H 1.23 1.15 -1.27
H -2.27 -1.49 0.50

9
product, -0.91 eV relative to the reactant
C 0.94 1.15 -0.22
N 1.70 0.19 0.73
C 0.48 -0.02 0.50
N -0.55 -0.81 0.96
N -1.35 -1.19 0.02
S -1.22 -1.10 -1.61
H 0.74 2.13 0.18
H 1.19 1.08 -1.27
H -2.17 -1.65 0.40

Changing bonds at start, saddle and product (Å; atoms numbered as listed): N4-S6 1.77, 2.30, 2.66